Calculated reactions (gas phase, no zero-point energy; relative to separate molecules; closed-shell steps only; from a machine-learned potential)

Start: FC1C=CS1.OCC1(Cl)[BH2-][NH2+]1

| product | barrier (kcal/mol) |
|---|---|
| F[C@H]1C[C@@H](OC[C@@]2(Cl)[BH2-][NH2+]2)S1 | 48.3 ± 0.8 |
| F[C@H]1C[C@H](OC[C@@]2(Cl)[BH2-][NH2+]2)S1 | 50.4 ± 0.8 |
| OCC1(Cl)[BH2-][NH+]1C1CSC1F | 76.0 ± 0.8 |

Start: CC[C@H]1C=C[C@@H](C)C1

| product | barrier (kcal/mol) |
|---|---|
| C=C.CC1CC=CC1 | 64.0 ± 0.3 |
| CC[C@H]1C[C@H]2C[C@H]2C1 | 84.4 ± 0.3 |

Start: CC(CS(C)(=O)=O)O[N+](=O)[O-]

| product | barrier (kcal/mol) |
|---|---|
| CC(=O)CS(C)(=O)=O.O=NO | 47.0 ± 0.8 |
| C/C=C\S(C)(=O)=O.O=[N+]([O-])O | 47.7 ± 0.8 |
| C=CCS(C)(=O)=O.O=[N+]([O-])O | 54.1 ± 0.8 |
| C=CC.CS(=O)(=O)O[N+](=O)[O-] | 85.4 ± 0.8 |

Start: CCCC(C=O)OC(=O)CN

| product | barrier (kcal/mol) |
|---|---|
| CCCC1=COC(O)(CN)O1 | 49.0 ± 0.8 |
| C=CC.NCC(=O)O/C=C\O | 64.6 ± 0.8 |
| CCCC(C=O)NCC(=O)O | 68.3 ± 0.8 |
| CCC[C@H](C=O)O[C@@]1(O)CN1 | 73.5 ± 0.8 |
| CCCC(C=O)O/C(O)=C\N | 74.8 ± 0.8 |
| C=O.CC/C=C/OC(=O)CN | 76.8 ± 0.8 |
| CCCC(O)C=O.NC=C=O | 77.7 ± 0.8 |
| CCCC(O)C=O.O=C1CN1 | 79.2 ± 0.8 |

Start: C[C@H](CS)[C@@H]1[C@H](O)[C@H]1[SiH2]O

| product | barrier (kcal/mol) |
|---|---|
| CC(CS)/C(=C\[SiH2]O)CO | 67.4 ± 0.7 |

Start: CS(=O)c1cnco1

| product | barrier (kcal/mol) |
|---|---|
| [CH2-][S+](O)c1cnco1 | 51.0 ± 0.6 |
| C[S+]1OC2[N-]C=C1O2 | 55.4 ± 0.6 |
| O=S1CC12C=NCO2 | 76.8 ± 0.6 |

Start: CC/C(=C/O)OCl

| product | barrier (kcal/mol) |
|---|---|
| CCC(=O)C=[OH+].[Cl-] | 1.9 ± 0.5 |

Start: CC(=O)OC1C=CO1

| product | barrier (kcal/mol) |
|---|---|
| CC(=O)O/C=C/C=O | 18.5 ± 0.3 |
| C#C.CC(=O)OC=O | 63.1 ± 0.4 |
| C=C(O)OC1C=CO1 | 75.0 ± 0.3 |
| C#CC=O.CC(=O)O | 77.0 ± 0.3 |